Calculated reactions (electronic energies, gas phase; from a machine-learned potential, ±3 kJ/mol)

CC([NH:3]CP(O)(=[O:1])[OH:2])=[O:4]>>C/C(=[N:3]/CP(O)([OH:1])=[O:2])[OH:4]
broken O2–H5, N3–H6; formed O1–H6, O4–H5
barrier 146 kJ/mol   energy change 59 kJ/mol

O[P:1](O)(CNC([CH3:3])=[O:4])=[O:2]>>O[P:1]1(O)([OH:2])CNC(=[CH2:3])[O:4]1
broken C3–H5; formed P1–O4, O2–H5
barrier 214 kJ/mol   energy change 142 kJ/mol